Ring closure (ring of 6), calculated reaction energy and barrier (electronic energies, gas phase; closed-shell steps only)

reaction energy, barrier in kJ/mol
CC1(C)C/C(=N/C=N)C1=S>>CC1(C)CC2=C1SNC=N2  26 ± 3  94 ± 9
C=C/N=C(\C=C)C(C)=O>>CC(=O)C1=CCCC=N1  -95 ± 3  109 ± 3
C#CC(C)([SiH3])OCN>>CC1([SiH3])[C-]=C[NH2+]CO1  143 ± 2  145 ± 2
CC(=O)/C=C(\[O-])Cc1ccco1>>CC(=O)[C@@H]1C(=O)CC2=C[CH-][C@H]1O2  225 ± 2  235 ± 2